Computed reactions, easiest found (gas phase, electronic energies; products apart)

C[Si](C)(N)C1CO1

| product | reaction energy (kJ/mol) | barrier (kJ/mol) | kind |
|---|---|---|---|
| C=CO[Si](C)(C)N | -184 ± 2 | 206 ± 9 |  |
| C[Si](C)(N)CC=O | -121 ± 2 | 234 ± 9 |  |
| C.C[Si](=N)C1CO1 | 210 ± 2 | 343 ± 2 | loss of methane |

CC1=C(C)C(C)(S)C=N1

| product | reaction energy (kJ/mol) | barrier (kJ/mol) | kind |
|---|---|---|---|
| CC1=NC(S)C(C)=C1C | -21 ± 3 | 108 ± 3 | [1,5] shift of a group |
| CC1=CN=C(C)C1(C)S | -3 ± 3 | 147 ± 3 | [1,5] shift of a group |
| CC1=NC(C)C(S)=C1C | -30 ± 3 | 176 ± 3 | [1,5] shift of a group |
| CC1=NC[C@@]2(C)S[C@@]12C | -17 ± 3 | 186 ± 9 |  |

CN1CSCC(=O)O1

| product | reaction energy (kJ/mol) | barrier (kJ/mol) | kind |
|---|---|---|---|
| C=NCSCC(=O)O | -120 ± 2 | 166 ± 2 |  |
| C[NH+]1CSC=C([O-])O1 | 187 ± 2 | 191 ± 2 | hydrogen shift |
| C/N=C/SCC(=O)O | -159 ± 2 | 208 ± 2 |  |
| C/N=C\SCC(=O)O | -139 ± 2 | 219 ± 3 |  |
| CN1CSC=C(O)O1 | 78 ± 2 | 295 ± 2 | [1,3] hydrogen shift |

CC/C=C(\C)C(F)(Cl)CC

| product | reaction energy (kJ/mol) | barrier (kJ/mol) | kind |
|---|---|---|---|
| C/C=C(F)/C(C)=C/CC.Cl | 65 ± 3 | 186 ± 3 | loss of hydrogen chloride |
| C.C=CC(=C)C(F)(Cl)CC | 91 ± 3 | 337 ± 9 | loss of methane |

C/C(=C/O)CS

| product | reaction energy (kJ/mol) | barrier (kJ/mol) | kind |
|---|---|---|---|
| C=C(C)C=O.S | 39 ± 2 | 147 ± 2 | loss of hydrogen sulfide |
| CC(C=O)CS | -28 ± 2 | 183 ± 2 |  |
| C/C=C/O.C=S | 123 ± 2 | 345 ± 2 |  |

C=C1CC(C)=C1CC

| product | reaction energy (kJ/mol) | barrier (kJ/mol) | kind |
|---|---|---|---|
| C=C=C(CC)C(=C)C | 25 ± 1 | 178 ± 1 | ring opening |
| C=C1C[C@@H]2C[C@]12CC | 45 ± 1 | 293 ± 2 |  |
| CC[C@@]12C[C@@H]1C=C2C | 87 ± 1 | 345 ± 8 |  |
| C=C1CC(C)C12CC2 | 43 ± 1 | 351 ± 8 |  |
| CCC1=C(C)C=C1C | 138 ± 1 | 362 ± 1 | [1,3] hydrogen shift |
| C=CCC(C)=C=CC | 43 ± 1 | 456 ± 1 |  |